Calculated reaction path (gas phase, no zero-point energy; ±2 kJ/mol)

C=C(C=O)NC(=S)S → C/C(C=O)=[NH+]\C(=S)[S-] ([1,5] hydrogen shift)

Reactant (Å):
C 0.4 0.9 -1.1
C 0.3 -0.2 -0.5
C 0.7 -1.5 -1.2
O 0.7 -2.5 -0.6
N -0.0 -0.4 0.9
C -0.6 0.4 1.8
S -0.4 0.0 3.4
S -1.5 1.7 1.4
H 0.3 1.9 -0.7
H 0.7 0.9 -2.2
H 0.9 -1.4 -2.2
H 0.3 -1.3 1.2
H -1.7 1.5 0.1

Transition state (Å), 107 kJ/mol above it:
C 0.2 1.0 -1.0
C 0.3 -0.2 -0.4
C 0.6 -1.5 -1.2
O 0.7 -2.5 -0.6
N 0.1 -0.4 0.9
C -0.6 0.4 1.8
S -0.5 0.0 3.4
S -1.6 1.6 1.2
H 0.7 1.9 -0.5
H 0.2 1.0 -2.1
H 0.6 -1.3 -2.3
H 0.3 -1.4 1.3
H -0.9 1.4 -0.4

Product (Å), at 58 kJ/mol:
C 0.3 1.1 -0.9
C 0.1 -0.3 -0.3
C 0.5 -1.5 -1.1
O 0.4 -2.6 -0.6
N -0.3 -0.5 0.8
C -0.7 0.5 1.9
S 0.3 0.3 3.2
S -1.9 1.5 1.5
H 0.7 1.8 -0.2
H 0.9 1.0 -1.8
H 0.9 -1.4 -2.1
H -0.4 -1.5 1.2
H -0.7 1.5 -1.2

Changing bonds at start, saddle and product (Å; atoms numbered as listed): S8–H13 1.34, 1.74, 2.89; C1–H13 2.49, 1.30, 1.09